Calculated start, saddle point and product (gas phase, no zero-point energy; from a machine-learned potential, ±0.7 kcal/mol)

C/C(F)=C(/C)N1CO1 → C/C(=N/C=O)C(C)F

16
reactant, positions in Å
C 0.482 -1.302 1.783
C 0.867 -0.209 0.859
F 2.168 0.149 0.999
C 0.138 0.459 -0.033
C 0.621 1.635 -0.818
N -1.260 0.185 -0.206
C -1.565 -0.405 -1.473
O -1.511 -1.284 -0.389
H 1.008 -2.220 1.526
H 0.766 -1.024 2.798
H -0.585 -1.483 1.743
H 0.566 1.443 -1.891
H 0.001 2.507 -0.607
H 1.649 1.866 -0.560
H -0.761 -0.516 -2.195
H -2.549 -0.194 -1.871

16
transition state, 19.4 kcal/mol above the reactant
C 0.729 -1.538 0.859
C 0.886 -0.353 -0.011
F 2.173 -0.069 -0.248
C 0.002 0.741 -0.229
C 0.603 2.121 -0.250
N -1.285 0.632 -0.411
C -1.770 -0.715 -0.653
O -2.279 -1.075 0.538
H 1.252 -2.392 0.431
H 1.201 -1.310 1.819
H -0.319 -1.758 1.046
H 1.185 2.259 -1.160
H -0.204 2.846 -0.232
H 1.271 2.280 0.595
H -0.921 -1.381 -0.950
H -2.489 -0.680 -1.479

16
product, -63.7 kcal/mol relative to the reactant
C 0.779 -1.252 1.032
C 0.679 -0.624 -0.340
F 1.956 -0.276 -0.771
C -0.172 0.627 -0.324
C 0.519 1.918 -0.026
N -1.428 0.612 -0.529
C -2.146 -0.554 -0.780
O -2.372 -1.416 0.035
H 1.469 -2.092 0.993
H 1.146 -0.529 1.758
H -0.204 -1.602 1.339
H 1.191 2.172 -0.845
H -0.218 2.703 0.105
H 1.134 1.825 0.869
H 0.284 -1.337 -1.064
H -2.585 -0.569 -1.787

Bond lengths, start to saddle to product (Å; atoms in order): N6-O8 1.50, 2.19, 2.31; C7-H15 1.09, 1.12, 2.57; C2-H15 3.47, 2.28, 1.09


CC(C)(SS)N1C(=S)C1N → CC(C)(/N=C1\SC1N)SS ([1,3] shift of a group)

20
reactant, positions in Å
C 0.173 -1.357 -1.089
C -0.703 -0.502 -0.190
C -2.069 -0.236 -0.806
S -1.058 -1.343 1.402
S 0.775 -1.567 2.266
N -0.068 0.780 0.078
C 0.407 1.712 -0.758
S 0.104 2.529 -2.117
C 1.345 1.244 0.277
N 1.704 1.977 1.422
H 1.130 -1.568 -0.615
H -0.327 -2.301 -1.301
H 0.353 -0.829 -2.027
H -1.937 0.335 -1.724
H -2.566 -1.177 -1.035
H -2.690 0.342 -0.123
H 1.122 -2.753 1.741
H 2.122 0.570 -0.069
H 1.917 1.367 2.201
H 0.980 2.626 1.693

20
transition state, 6.1 kcal/mol above the reactant
C 0.067 -1.451 -1.277
C -0.699 -0.659 -0.232
C -2.077 -0.235 -0.732
S -1.045 -1.677 1.260
S 0.805 -2.044 2.028
N 0.069 0.502 0.180
C 0.526 1.474 -0.562
S 0.330 2.195 -2.032
C 1.538 1.575 0.500
N 1.469 2.418 1.518
H 1.019 -1.791 -0.870
H -0.514 -2.316 -1.593
H 0.261 -0.810 -2.139
H -1.951 0.378 -1.622
H -2.673 -1.114 -0.979
H -2.597 0.348 0.027
H 1.074 -3.199 1.400
H 2.442 0.989 0.402
H 2.016 2.261 2.345
H 0.655 3.003 1.606

20
product, -9.7 kcal/mol relative to the reactant
C 0.004 -1.620 -1.193
C -0.664 -0.893 -0.039
C -1.919 -0.147 -0.479
S -1.283 -2.107 1.201
S 0.422 -2.946 1.928
N 0.255 0.008 0.650
C 0.834 0.926 0.014
S 1.007 1.726 -1.532
C 1.698 2.044 0.313
N 1.262 3.085 1.105
H 0.868 -2.179 -0.838
H -0.703 -2.311 -1.650
H 0.340 -0.909 -1.948
H -1.658 0.590 -1.237
H -2.644 -0.842 -0.903
H -2.373 0.364 0.368
H 0.517 -3.982 1.081
H 2.767 1.891 0.288
H 1.723 3.966 0.947
H 0.260 3.183 1.152

Changing bonds at start, saddle and product (Å; atoms numbered as listed): N6-C9 1.50, 1.85, 2.52; S8-C9 2.99, 2.87, 2.00


CNC1=C(OC)OCNC1 → C=C(NC)C(=O)OC.C=N (retro-[4+2] cycloaddition)

22
reactant, positions in Å
C 1.135 2.096 -1.413
N 1.387 1.285 -0.225
C 0.658 0.073 -0.171
C -0.258 -0.166 0.777
O -0.594 0.771 1.699
C -2.002 0.922 1.876
O -0.853 -1.374 0.991
C -0.118 -2.443 0.369
N 0.200 -2.201 -1.000
C 1.046 -1.016 -1.133
H 1.464 1.562 -2.302
H 1.719 3.011 -1.346
H 0.079 2.358 -1.539
H 1.187 1.822 0.607
H -2.134 1.754 2.556
H -2.438 0.020 2.300
H -2.480 1.143 0.920
H -0.749 -3.320 0.472
H 0.813 -2.570 0.924
H -0.654 -2.084 -1.528
H 2.091 -1.289 -0.972
H 0.970 -0.666 -2.164

22
transition state, 29.4 kcal/mol above the reactant
C 1.737 2.142 -0.794
N 1.531 0.941 0.012
C 0.451 0.122 -0.440
C -0.821 0.107 0.164
O -1.014 1.083 1.110
C -2.250 0.981 1.808
O -1.685 -0.761 -0.040
C 0.149 -2.654 0.301
N 0.632 -2.449 -0.860
C 0.678 -0.853 -1.447
H 2.059 1.853 -1.795
H 2.529 2.746 -0.351
H 0.834 2.755 -0.892
H 1.344 1.222 0.965
H -2.308 1.865 2.434
H -2.273 0.084 2.426
H -3.088 0.946 1.116
H -0.254 -3.615 0.583
H 0.204 -1.839 1.011
H 0.508 -3.190 -1.543
H 1.647 -0.796 -1.928
H -0.142 -0.998 -2.145

22
product, -3.6 kcal/mol relative to the reactant
C 2.143 2.208 -0.708
N 1.153 1.636 0.171
C 0.256 0.726 -0.350
C -0.892 0.361 0.530
O -1.021 1.215 1.562
C -2.097 0.908 2.453
O -1.631 -0.576 0.357
C -0.010 -3.439 -0.678
N 0.672 -3.761 -1.702
C 0.349 0.123 -1.547
H 2.837 1.435 -1.038
H 2.706 2.961 -0.165
H 1.698 2.664 -1.599
H 0.768 2.242 0.871
H -2.062 1.668 3.225
H -1.957 -0.081 2.881
H -3.045 0.936 1.925
H -0.722 -4.101 -0.184
H 0.103 -2.443 -0.263
H 0.456 -4.716 -1.984
H 1.148 0.342 -2.238
H -0.385 -0.615 -1.821

Bond lengths, start to saddle to product (Å; atoms in order): O7-C8 1.44, 2.66, 3.45; N9-C10 1.46, 1.70, 3.90